Computed reactions, easiest found (electronic energies, gas phase; products apart; closed-shell steps only)

C[C@@H]1N[C@H]2C(=O)[C@]1(C=O)[C@H]2Cl

| product | reaction energy (kJ/mol) | barrier (kJ/mol) | kind |
|---|---|---|---|
| CC(N/C=C\Cl)C(=C=O)C=O | -40 ± 3 | 137 ± 9 |  |
| C[C@@H]1N2[C@@H]3[C@H](Cl)[C@@]1(C=O)[C@@]32O | 127 ± 3 | 319 ± 3 |  |

* * *

CCOC(=N)C(N)(O)F

| product | reaction energy (kJ/mol) | barrier (kJ/mol) | kind |
|---|---|---|---|
| CCOC(=N)C(N)=O.F | -22 ± 3 | 106 ± 3 | loss of hydrogen fluoride |
| CCOC(=N)C(=O)F.N | 36 ± 3 | 165 ± 3 | loss of ammonia |
| CCOC(=N)C(=N)O.F | 50 ± 3 | 185 ± 3 | loss of hydrogen fluoride |
| CCOC(=N)C(=N)F.O | 64 ± 3 | 288 ± 3 | loss of water |
| CCO.N#CC(N)(O)F | 85 ± 3 | 292 ± 3 | loss of ethanol |

* * *

C/C=C(/O)C(CN)N(C)O

| product | reaction energy (kJ/mol) | barrier (kJ/mol) | kind |
|---|---|---|---|
| C/N=C/CN.CC=C=O.O | -27 ± 3 | 240 ± 3 |  |
| CC[C@@]1(O)ON(C)[C@H]1CN | -3 ± 3 | 250 ± 3 |  |
| C/C=C(O)\C(CN)=N\C.O | -108 ± 3 | 261 ± 3 | loss of water |
| C=NC(CN)/C(O)=C\C.O | -75 ± 3 | 262 ± 3 | loss of water |
| CC=C=C(CN)N(C)O.O | 106 ± 3 | 374 ± 3 | loss of water |